[1,2] hydrogen shift, calculated (gas phase, no zero-point energy; closed-shell steps only; ±2 kJ/mol)

barrier, reaction energy in kJ/mol
C/C(C#CN)=C(/O)S | CC(=C=C=[NH2+])C(O)[S-] | 189 | 184
[NH2+]=c1[nH]snc1[BH-]1C2=C(Cl)C12Cl | NC1=C([BH-]2C3=C(Cl)C23Cl)N=[SH]#[N+]1 | 222 | 97
C/N=N\C(=S)O[SiH3] | C=[NH+]/N=C(\[S-])O[SiH3] | 238 | -41
F[C@@H]1CC[C@@H]2CN21 | FC1CC[C-]2C[NH+]21 | 275 | 217
C=NNC(=C)OC | [CH]NNC(=C)OC | 347 | 159
CS/C([O-])=C(\C)C(F)F | [CH2-][SH+]/C([O-])=C(\C)C(F)F | 349 | 230